Calculated relative energies of isomers, kcal/mol (gas phase, no zero-point energy; best shapes found; machine-learned potential, ±0.5 kcal/mol)

| isomer | energy |
|---|---|
| CB1CCC=C1O | 0.0 |
| CB1CCCC1=O | 4.2 |
| CB1OC12CCC2 | 9.8 |
| CBC1CCC1=O | 20.8 |
| C=CCB(C)C=O | 24.7 |
| C=CCC(=O)BC | 28.0 |

| isomer | energy |
|---|---|
| C=C(/C=C\C#N)C(C)C | 0.0 |
| CC(=C=CC#N)C(C)C | 12.0 |
| CC(C)C1=C(C=C=N)C1 | 53.7 |